Computed activation energies (gas phase, no zero-point energy; relative to separate molecules; closed-shell steps only; machine-learned potential)

Start: C/C=N\OC#N.CCBC=C=S
* C/C=N\O/C(CC)=N\BC=C=S, barrier 24.2 ± 0.8 kcal/mol
Start: C/C(=C\N=O)[C@@H]1CCC[C@H]1O
* CCCC(C=O)/C(C)=C/N=O, barrier 85.5 ± 0.8 kcal/mol
* C/C(=C\N=O)CCCCC=O, barrier 87.9 ± 0.8 kcal/mol
Start: CC(C)/N=C(/C=O)C(=N)S
* CC(C)/N=C(/C=O)C(N)=S, barrier 28.4 ± 0.7 kcal/mol  ([1,3] hydrogen shift)
* CC(C)/N=C1\C(=N)SC1O, barrier 31.9 ± 0.7 kcal/mol
* CC(C)/N=C(\C#N)C=O.S, barrier 56.8 ± 0.7 kcal/mol  (loss of hydrogen sulfide)
Start: CCC1(O)ON(CCl)CC1=S
* CCC(=O)C(=S)CN(O)CCl, barrier 48.8 ± 0.8 kcal/mol
* CC[C@@]12ON(CCl)C[C@]1(S)O2, barrier 54.2 ± 0.8 kcal/mol
* CCC(O)(O)C(=S)C/N=C\Cl, barrier 60.7 ± 0.8 kcal/mol
* CCC(O)(O)C(=S)C/N=C/Cl, barrier 62.9 ± 0.8 kcal/mol
* CCC1(O)ON(CCl)C=C1S, barrier 64.3 ± 0.8 kcal/mol  ([1,3] hydrogen shift)
* C/C=C1/ON(CCl)CC1=S.O, barrier 68.7 ± 0.8 kcal/mol  (loss of water)
* CCC1(O)S/C1=C/N(O)CCl, barrier 71.2 ± 0.8 kcal/mol
Start: CC(CO)CC(C)(S)S
* CC(=S)CC(C)CO.S, barrier 45.1 ± 0.6 kcal/mol  (loss of hydrogen sulfide)
* C=C(S)CC(C)CO.S, barrier 66.0 ± 2.1 kcal/mol  (loss of hydrogen sulfide)
* C=C(C)CC(C)(S)S.O, barrier 73.5 ± 0.6 kcal/mol  (loss of water)
* CC(=S)S.CC(C)CO, barrier 81.2 ± 2.1 kcal/mol
Start: NOC1=CNOCC1
* C=C(C=N)ON.C=O, barrier 21.9 ± 0.6 kcal/mol  (retro-[4+2] cycloaddition)
* N=C/C(=C\CO)ON, barrier 45.2 ± 0.6 kcal/mol
Start: COC(C)(CCO)OCN
* C=N.COC(C)(O)CCO, barrier 53.5 ± 0.7 kcal/mol
* CO/C(C)=C/CO.NCO, barrier 64.9 ± 0.7 kcal/mol
* CC.NCOC(=O)CCO, barrier 122.0 ± 2.1 kcal/mol  (loss of ethane)
Start: C=C=C(N)N.Fc1ncoc1Cl
* NC(N)=C1C[C@@]2(Cl)O[C@@H]1N=C2F, barrier 8.5 ± 0.9 kcal/mol  ([4+2] cycloaddition)
* C=C(C(N)=[NH2+])C1[N-]C(F)=C(Cl)O1, barrier 12.9 ± 0.9 kcal/mol  (addition)
* C#CC(N)(N)[C@@]1(Cl)OC=N[C@@H]1F, barrier 42.4 ± 0.8 kcal/mol  (addition)